Computed reactions and barriers (gas phase, electronic energies; products apart; closed-shell steps only; machine-learned potential)

CC(C)(C)[CH2:1][S:2][S:3]CC(=O)O → CC(C)(C)[CH:1]=[S:2].O=C(O)C[SH:3] (fragmentation): broken C1-H4, S2-S3; formed S3-H4; ΔE = 27.6 ± 0.8 kcal/mol; barrier 69.5 ± 2.2 kcal/mol

CC(C)(C)CSS[CH2:1]C(O)=[O:2] → CC(C)(C)CSS[CH:1]=C(O)[OH:2] ([1,3] hydrogen shift): broken C1-H3; formed O2-H3; ΔE = 18.5 ± 0.8 kcal/mol; barrier 70.5 ± 0.8 kcal/mol

CC(C)(C)CSS[CH2:1][C:2](=O)[OH:3] → CC(C)(C)CSS[CH3:1].O=[C:2]=[O:3] (loss of carbon dioxide): broken C1-C2, O3-H4; formed C1-H4; ΔE = -6.5 ± 0.8 kcal/mol; barrier 73.8 ± 0.8 kcal/mol

C[C:3](C)([CH2:1][S:2]SCC(=O)O)[CH3:4] → C[C:3](C)([CH2:1][CH3:4])[S:2]SCC(=O)O (rearrangement): broken C1-S2, C3-C4; formed C1-C4, S2-C3; ΔE = 0.3 ± 0.8 kcal/mol; barrier 82.0 ± 0.8 kcal/mol

CC(C)(C)[CH2:1]SSC[C:2](=O)[OH:3] → CC(C)(C)[CH:1]1SSC[C:2]1=O.[OH2:3] (loss of water): broken C1-H4, C2-O3; formed C1-C2, O3-H4; ΔE = 17.1 ± 0.8 kcal/mol; barrier 84.1 ± 0.8 kcal/mol

CC(C)(C)[CH2:1]SSC[C:2](O)=[O:3] → CC(C)(C)[CH:1]1SSC[C:2]1(O)[OH:3] (rearrangement): broken C1-H4; formed C1-C2, O3-H4; ΔE = 11.4 ± 0.8 kcal/mol; barrier 84.6 ± 0.8 kcal/mol